Computed barriers and reaction energies (gas phase, electronic energies; reactants and products apart)

CCO/[CH:3]=N/[CH3:4].O/C=C/[C:1](F)=[S:2] → CCO[C@@H:3](N=[CH2:4])[C@@:1](F)(/C=C/O)[SH:2] (addition): broken C4–H5; formed C1–C3, S2–H5; barrier 1.75 ± 0.04 eV, ΔE +0.04 ± 0.04 eV

CCO/[CH:3]=N/[CH3:4].O/[CH:1]=[CH:2]/C(F)=S → CCO[C@@H:3](N=[CH2:4])[C@H:1](O)[CH2:2]C(F)=S (addition): broken C4–H5; formed C1–C3, C2–H5; barrier 1.88 ± 0.04 eV, ΔE -0.32 ± 0.04 eV

CCO/[CH:3]=N/C.O/[CH:1]=C/C(F)=[S:2] → CCO/[C:3](=N/C)[S:2]/C(F)=C\[CH2:1]O (addition): broken C3–H4; formed C1–H4, S2–C3; barrier 1.91 ± 0.04 eV, ΔE -0.28 ± 0.04 eV

CCO/[CH:3]=[N:4]/C.FC(=S)/[CH:2]=C/[OH:1] → CCO[CH2:3][N:4](C)[CH:2](C=[O:1])C(F)=S (addition): broken O1–H5; formed C2–N4, H5–C3; barrier 2.27 ± 0.04 eV, ΔE +0.05 ± 0.04 eV

---

CC[C@@:2]1(C#[C:1]C)[C@@H]2C[C@@H]2[N:3]1[CH3:4] → CC[C:2](=C=[CH:1]C)[C@@H]1C[C@@H]1[N:3]=[CH2:4] (rearrangement): broken C2–N3, C4–H5; formed C1–H5; barrier 1.62 ± 0.03 eV, ΔE -0.51 ± 0.03 eV

---

O=C(O)[C:4]#C[O:3][N:2]=[CH2:1] → O=C(O)[CH:4]=C=[O:3].[CH:1]#[N:2] (loss of hydrogen cyanide): broken C1–H5, N2–O3; formed C4–H5; barrier 0.33 ± 0.02 eV, ΔE -2.95 ± 0.02 eV

C=[N:1][O:2]C#[C:3]C(=O)O → C=[N:1][C:3](=C=[O:2])C(=O)O ([1,3] shift of a group): broken N1–O2; formed N1–C3; barrier 0.76 ± 0.09 eV, ΔE -2.90 ± 0.02 eV

OC(C#[C:3]O[N:2]=[CH2:1])=[O:4] → OC1=C=[C:3]2O[N:2]2[CH2:1][O:4]1 (rearrangement): formed C1–O4, N2–C3; barrier 2.44 ± 0.02 eV, ΔE +1.92 ± 0.02 eV

---

C=C(F)[C:1]1([OH:2])C[NH:3]1 → C=C(F)[C:1](C[NH2:3])=[O:2] (rearrangement): broken C1–N3, O2–H4; formed N3–H4; barrier 1.78 ± 0.02 eV, ΔE -0.86 ± 0.02 eV

C=C(F)[C:1]1(O)N[CH2:2]1 → C=C(F)[C-:1](O)[NH+]=[CH2:2] (ring opening): broken C1–C2; barrier 1.97 ± 0.02 eV, ΔE +0.74 ± 0.02 eV

O[C:2]1(C(F)=[CH2:1])C[NH:3]1 → O[C:2]1=C(F)[CH2:1][NH:3]C1 ([1,3] shift of a group): broken C2–N3; formed C1–N3; barrier 2.17 ± 0.09 eV, ΔE -0.62 ± 0.02 eV

C=C(F)[C:1]1([OH:2])C[NH:3]1 → C=C(F)[C:1]1=[N:3]C1.[OH2:2] (loss of water): broken C1–O2, N3–H4; formed O2–H4; barrier 2.90 ± 0.02 eV, ΔE +0.96 ± 0.02 eV

F[C:2](C1([OH:3])CN1)=[CH2:1] → F[C@:2]1([CH3:1])[C@]2(CN2)[O:3]1 (rearrangement): broken O3–H4; formed C1–H4, C2–O3; barrier 3.03 ± 0.02 eV, ΔE +0.62 ± 0.02 eV

OC1([C:2](=[CH2:1])[F:3])CN1 → OC1([C:2]#[CH:1])CN1.[FH:3] (loss of hydrogen fluoride): broken C1–H4, C2–F3; formed F3–H4; barrier 3.30 ± 0.02 eV, ΔE +1.33 ± 0.02 eV